Computed reactions, easiest found (gas phase, no zero-point energy; reactants and products apart)

reaction, barrier, reaction energy (kcal/mol)
BC.O=CC1=CC1 -> C=C(C=O)CBC | 11 ± 1 | -68 ± 1
CS(=O)C1=CC1.NN -> C[S+](O)[C-]1CC1NN | 9 ± 1 | -14 ± 1
C=C(C)C(O)(N=O)OCC=S -> C=C(C)[C@@]1(N=O)OC[C@H](S)O1 | 35 ± 1 | -9 ± 1
C=C(C)C(O)(N=O)OCC=S -> CC(C)=C(O)N=O.O=CC=S | 38 ± 1 | -1 ± 1
C=C(C)C(O)(N=O)OCC=S -> C=C(C)C(=O)N=O.OCC=S | 50 ± 1 | 11 ± 2
C=C(C)C(O)(N=O)OCC=S -> CC1(C)OC1(N=O)OCC=S | 66 ± 1 | 12 ± 1
C=C(C)C(O)(N=O)OCC=S -> C=C(C)C(=O)OCC=S.N=O | 69 ± 2 | 2 ± 2
C=C(C)C(O)(N=O)OCC=S -> C=CC.O=NC(=O)OCC=S | 86 ± 1 | 12 ± 2
C1=C(Oc2ccccc2)C1.c1cc[nH]c1 -> C1=CC(C2(Oc3ccccc3)C=C2)CN1 | 42 ± 1 | -6 ± 1
C1=C(Oc2ccccc2)C1.c1cc[nH]c1 -> C1=C[C@@H]([C@@H]2C=CN=C2)CC(OC2=CC2)=C1 | 60 ± 1 | 24 ± 1
C1=C(Oc2ccccc2)C1.c1cc[nH]c1 -> C1=C[C@@H](n2cccc2)[C@H](OC2=CC2)C=C1 | 86 ± 1 | 13 ± 1